Calculated start, saddle point and product (gas phase, electronic energies; ±3 kJ/mol)

NC1=CNCP1Cl → Cl.Nc1c[nH]cp1 (loss of hydrogen chloride)

Start (Å)
N 1.54 0.48 -1.55
C 0.64 0.19 -0.51
C -0.16 1.05 0.14
N -1.04 0.54 1.11
C -0.75 -0.88 1.31
P 0.27 -1.53 -0.09
Cl -1.20 -1.93 -1.52
H 1.69 1.47 -1.68
H 2.43 0.01 -1.46
H -0.17 2.12 -0.02
H -2.01 0.72 0.90
H -0.11 -0.98 2.19
H -1.65 -1.46 1.47

Saddle point (Å), 145 kJ/mol above the start
N 1.62 0.51 -1.53
C 0.84 0.11 -0.46
C -0.15 0.98 0.06
N -0.86 0.49 1.05
C -0.65 -0.90 1.29
P 0.73 -1.45 0.25
Cl -2.14 -1.67 -1.18
H 1.92 1.47 -1.54
H 2.35 -0.13 -1.80
H -0.37 1.97 -0.32
H -1.67 0.97 1.40
H -0.61 -1.16 2.35
H -1.51 -1.41 0.74

Product (Å), 22 kJ/mol from the start
N 1.51 0.34 -1.60
C 0.80 0.11 -0.41
C -0.09 0.99 0.15
N -0.69 0.47 1.27
C -0.31 -0.78 1.59
P 0.88 -1.42 0.51
Cl -2.67 -1.31 -1.15
H 1.69 1.32 -1.77
H 2.36 -0.18 -1.66
H -0.36 1.97 -0.19
H -1.40 0.97 1.77
H -0.74 -1.26 2.45
H -1.49 -1.44 -0.66

Changing bonds at start, saddle and product (Å; atoms numbered as listed): C5–H13 1.09, 1.14, 2.62; P6–Cl7 2.09, 3.22, 3.92; Cl7–H13 3.06, 2.04, 1.29


C#CNC(C)(C)C(=O)CC → C=C(C)C(=O)CC.C=C=N

Start (Å)
C -3.21 -1.30 1.47
C -2.34 -0.97 0.70
N -1.33 -0.63 -0.13
C -0.48 0.53 0.26
C -1.25 1.84 0.14
C 0.01 0.32 1.68
C 0.69 0.49 -0.74
O 0.80 1.34 -1.59
C 1.67 -0.66 -0.62
C 2.49 -0.86 -1.88
H -3.98 -1.62 2.12
H -1.65 -0.54 -1.09
H -0.62 2.67 0.45
H -1.56 2.01 -0.88
H -2.13 1.79 0.78
H 0.50 -0.65 1.80
H -0.82 0.36 2.38
H 0.72 1.10 1.94
H 1.13 -1.56 -0.34
H 2.33 -0.43 0.23
H 1.85 -1.14 -2.71
H 3.01 0.06 -2.16
H 3.23 -1.64 -1.74

Saddle point (Å), 184 kJ/mol above the start
C -2.30 -1.26 1.47
C -2.30 -0.83 0.29
N -1.85 -0.05 -0.61
C -0.25 0.93 0.38
C -0.84 2.30 0.23
C -0.14 0.36 1.67
C 0.69 0.49 -0.70
O 0.85 1.17 -1.69
C 1.43 -0.83 -0.52
C 2.10 -1.29 -1.80
H -2.89 -1.69 2.25
H -1.43 -0.51 -1.41
H -0.11 3.04 0.57
H -1.09 2.51 -0.80
H -1.73 2.39 0.86
H 0.70 -0.29 1.87
H -1.11 -0.50 1.77
H -0.38 1.03 2.49
H 0.74 -1.58 -0.13
H 2.17 -0.67 0.26
H 1.37 -1.51 -2.57
H 2.76 -0.52 -2.19
H 2.69 -2.19 -1.61

Product (Å), -16 kJ/mol from the start
C -2.28 -1.60 -0.15
C -2.27 -0.64 -1.04
N -2.35 0.26 -1.87
C 0.23 1.27 0.95
C -0.49 2.53 0.58
C 0.46 0.90 2.21
C 0.70 0.43 -0.20
O 0.51 0.82 -1.34
C 1.41 -0.88 0.07
C 1.70 -1.65 -1.20
H -2.15 -2.63 -0.46
H -1.46 0.70 -2.07
H 0.13 3.15 -0.06
H -1.40 2.31 0.02
H -0.76 3.09 1.47
H 0.98 -0.01 2.46
H -2.44 -1.38 0.89
H 0.13 1.52 3.03
H 0.80 -1.47 0.75
H 2.34 -0.65 0.60
H 0.77 -1.91 -1.71
H 2.30 -1.06 -1.89
H 2.23 -2.57 -0.98

Changing bonds at start, saddle and product (Å; atoms numbered as listed): N3–C4 1.48, 2.13, 3.95; C6–H17 1.09, 1.30, 3.92; C1–H17 3.05, 1.45, 1.08


CN(CN)NO → CNCN.N=O

Start (Å)
C -1.54 -0.12 -0.04
N -0.18 -0.28 0.46
C 0.76 -0.64 -0.59
N 0.73 0.29 -1.71
N 0.26 0.97 1.01
O 1.14 0.66 2.08
H -1.63 0.72 -0.73
H -2.21 0.01 0.80
H -1.81 -1.03 -0.57
H 0.48 -1.63 -0.96
H 1.74 -0.72 -0.11
H 1.17 1.16 -1.42
H 1.26 -0.07 -2.49
H -0.57 1.35 1.46
H 0.76 -0.14 2.46

Saddle point (Å), 145 kJ/mol above the start
C -1.49 -0.19 0.14
N -0.08 -0.15 0.50
C 0.85 -0.57 -0.57
N 0.69 0.29 -1.71
N 0.42 1.15 1.04
O 0.95 0.59 2.23
H -1.69 0.50 -0.68
H -2.07 0.07 1.02
H -1.74 -1.20 -0.18
H 0.61 -1.59 -0.84
H 1.84 -0.54 -0.09
H 1.15 1.18 -1.54
H 1.10 -0.12 -2.53
H -0.45 1.62 1.31
H 0.29 -0.49 1.54

Product (Å), 28 kJ/mol from the start
C -1.73 -0.53 0.03
N -0.36 -0.42 0.52
C 0.62 -0.70 -0.52
N 0.64 0.39 -1.47
N 1.28 2.07 1.15
O 1.81 2.12 2.25
H -1.88 0.19 -0.77
H -2.43 -0.30 0.83
H -1.96 -1.53 -0.37
H 0.38 -1.61 -1.08
H 1.58 -0.87 -0.01
H 1.14 1.19 -1.09
H 1.09 0.12 -2.33
H 0.41 1.49 1.22
H -0.22 -1.08 1.28

Bond lengths, start to saddle to product (Å; atoms in order): N2–N5 1.44, 1.49, 3.05; O6–H15 0.97, 1.44, 3.91; N2–H15 2.22, 1.16, 1.01